Calculated reactions (electronic energies, gas phase; closed-shell steps only; ±0.9 kcal/mol)

Clc1ccc(C2=N[O:2][CH2:1][CH2:3]2)cc1 → Clc1ccc(/C(N=[O:2])=[CH:3]/[CH3:1])cc1 (rearrangement): broken C1–O2, C3–H4; formed C1–H4; barrier 79 kcal/mol

Clc1ccc([C:3]2=N[O:2][CH2:1][CH2:4]2)cc1 → Clc1ccc([CH:3](N=[O:2])[CH:4]=[CH2:1])cc1 (rearrangement): broken C1–O2, C4–H5; formed C3–H5; barrier 85 kcal/mol

* * *

N#Cc1ccc(C2=N[O:2][CH2:1][CH2:3]2)cc1 → N#Cc1ccc(/C(N=[O:2])=[CH:3]/[CH3:1])cc1 (rearrangement): broken C1–O2, C3–H4; formed C1–H4; barrier 78 kcal/mol

N#Cc1ccc([C:3]2=N[O:2][CH2:1][CH2:4]2)cc1 → N#Cc1ccc([CH:3](N=[O:2])[CH:4]=[CH2:1])cc1 (rearrangement): broken C1–O2, C4–H5; formed C3–H5; barrier 85 kcal/mol